CC(C)(C)CC=O with 7 partners: lowest computed barriers found (gas phase, electronic energies; relative to separate molecules; ±0.02 eV)

| partner | products | barrier (eV) | reaction energy (eV) |
|---|---|---|---|
| formonitrile oxide | CC(C)(C)CC1OC=NO1 | 0.62 | -1.55 |
| 1,3-butadiene | CC(C)(C)CC1CC=CCO1 | 1.23 | -1.03 |
| hydroxylamine | CC(C)(C)CC(O)NO | 1.26 | -0.70 |
| hydrogen fluoride | CC(C)(C)CC(O)F | 1.43 | -0.46 |
| vinyl alcohol | CC(O)O/C=C\C(C)(C)C | 1.72 | -0.53 |
| hydrogen cyanide | CC(C)(C)/C=C\OC=N | 1.74 | -0.04 |
| phosphine | CC(C)(C)CC(O)P | 1.92 | -0.49 |